Easiest reactions found, calculated (gas phase, electronic energies; relative to separate molecules; from a machine-learned potential, ±0.9 kcal/mol)

reaction, barrier, reaction energy (kcal/mol)
COC/C=C\C=O.c1ccncc1 -> COC[C@H]1[C@@H](C=O)[C@H]2C=C[C@@H]1N=C2 | 27.5 | -4.1
COC/C=C\C=O.c1ccncc1 -> COC[C@H]1[C@H]2C=C[C@H](N=C2)[C@H]1C=O | 29.7 | -3.5
COC/C=C\C=O.c1ccncc1 -> COC[C@H]1[C@@H](C=O)[C@@H]2C=C[C@H]1N=C2 | 31.6 | -4.8